Computed reactions, easiest found (gas phase, electronic energies; products apart; closed-shell steps only)

CC#C/C=C/c1cccc(N)c1

| product | barrier (kcal/mol) | reaction energy (kcal/mol) |
|---|---|---|
| C[C@@H]1C2=C[C@@H]2c2cc(N)ccc21 | 134.2 ± 0.9 | +24.2 ± 0.8 |

C(=C\C1CO1)/c1ccccc1

| product | barrier (kcal/mol) | reaction energy (kcal/mol) |
|---|---|---|
| O=C/C=C\Cc1ccccc1 | 49.6 ± 2.0 | -19.7 ± 0.4 |
| CC(=O)/C=C/c1ccccc1 | 63.7 ± 2.1 | -30.3 ± 0.4 |

CP(C)/C=C/c1ccccc1

| product | barrier (kcal/mol) | reaction energy (kcal/mol) |
|---|---|---|
| CP(C)[C@@H]1C=C2C=CC=C[C@H]21 | 59.6 ± 0.8 | +45.3 ± 0.8 |

FC(F)(F)/C=C/c1cccc(C2CO2)c1

| product | barrier (kcal/mol) | reaction energy (kcal/mol) |
|---|---|---|
| O=CCc1cccc(/C=C/C(F)(F)F)c1 | 53.8 ± 2.3 | -20.7 ± 1.1 |
| CC(=O)c1cccc(/C=C/C(F)(F)F)c1 | 64.9 ± 2.3 | -29.3 ± 1.1 |

C=Cc1cccc(C(N)=O)c1

| product | barrier (kcal/mol) | reaction energy (kcal/mol) |
|---|---|---|
| C=Cc1ccccc1.N=C=O | 81.1 ± 0.8 | +17.8 ± 0.8 |

Nc1cccc(/C=C/C2CO2)c1

| product | barrier (kcal/mol) | reaction energy (kcal/mol) |
|---|---|---|
| Nc1cccc(C/C=C\C=O)c1 | 49.6 ± 2.2 | -19.8 ± 0.8 |
| CC(=O)/C=C/c1cccc(N)c1 | 64.6 ± 2.2 | -30.4 ± 0.8 |

C#CCc1cccc(/C=C/[SiH3])c1

| product | barrier (kcal/mol) | reaction energy (kcal/mol) |
|---|---|---|
| C#CCc1cccc(C2C[SiH2]2)c1 | 74.6 ± 0.8 | +11.4 ± 0.8 |
| [SiH3]/C=C/[C@@]12C=C[C@@H]3[C@]45C[C@]34[C@@H]1[C@@H]25 | 121.2 ± 0.9 | +65.1 ± 0.8 |

NC/C=C/c1cccc(OC(F)(F)F)c1

| product | barrier (kcal/mol) | reaction energy (kcal/mol) |
|---|---|---|
| C=Cc1cccc(OC(F)(F)F)c1.C=N | 106.6 ± 1.1 | +23.9 ± 1.1 |

NC(=O)c1cccc(/C=C\B(O)O)c1

| product | barrier (kcal/mol) | reaction energy (kcal/mol) |
|---|---|---|
| NC(=O)C1=CC2(C=CB(O)O2)CC=C1 | 73.3 ± 1.0 | +23.4 ± 1.0 |

O=C(O)c1cccc(/C=C\S)c1

| product | barrier (kcal/mol) | reaction energy (kcal/mol) |
|---|---|---|
| O=C(O)C1=C/C(=C/C=S)CC=C1 | 35.3 ± 0.8 | +24.3 ± 0.8 |

C=Cc1cccc(CCO)c1

| product | barrier (kcal/mol) | reaction energy (kcal/mol) |
|---|---|---|
| C=CC1=CC(=C)CC=C1.C=O | 60.8 ± 0.5 | +49.5 ± 0.4 |
| C=Cc1cccc(C)c1.C=O | 92.9 ± 0.5 | +19.5 ± 0.4 |

C=Cc1cccc(CC(C)=O)c1

| product | barrier (kcal/mol) | reaction energy (kcal/mol) |
|---|---|---|
| C=C[C@@H]1C=C[C@H]2CC(=O)CC2=C1 | 99.2 ± 2.1 | +22.6 ± 0.5 |